Computed barriers and reaction energies (gas phase, no zero-point energy; closed-shell steps only; from a machine-learned potential, ±4 kJ/mol)

reactant: CC(C)CC(N)c1ccc([NH2:2])[cH:1]c1
product: CC(C)CC(N)C1=C[CH2:1]C(=[NH:2])C=C1
bonds: broken N2-H3; formed C1-H3
barrier: 345 kJ/mol
reaction energy: +115 kJ/mol